Computed reactions and barriers (gas phase, no zero-point energy; reactants and products apart; closed-shell steps only; machine-learned potential)

reactant: C1=C([OH:1])CN1.C[PH:2]CC1CO1
product: C[PH2:2](CC1CO1)[O:1]C1=CNC1
bonds: broken O1–H3; formed O1–P2, H3–P2
barrier: 102 ± 3 kJ/mol
reaction energy: 16 ± 3 kJ/mol

reactant: C1N[CH:2]=C1[OH:1].CPCC1[CH2:3][O:4]1
product: CPC[C@H]([CH2:3][C@@H:2]1NCC1=[O:1])[OH:4]
bonds: broken O1–H5, C3–O4; formed C2–C3, H5–O4
barrier: 151 ± 3 kJ/mol
reaction energy: -242 ± 3 kJ/mol

---

reactant: C/C([SH:3])=[CH:4]\C#N.OC/[C:1](Br)=[CH:2]\Br
product: CC(=[S:3])[C@@H:4](C#N)[C@:1](Br)(CO)[CH2:2]Br
bonds: broken S3–H5; formed C1–C4, C2–H5
barrier: 103 ± 4 kJ/mol
reaction energy: -99 ± 4 kJ/mol

reactant: N#C/[CH:4]=C(/S)[CH3:3].OC/[C:1](Br)=[CH:2]\Br
product: N#C[C@@H:4](C(S)=[CH2:3])[C@H:2](Br)[C@H:1](Br)CO
bonds: broken C3–H5; formed C1–H5, C2–C4
barrier: 159 ± 4 kJ/mol
reaction energy: -76 ± 4 kJ/mol

reactant: Br/C=C(/Br)C[OH:1].C/[C:2](S)=[CH:3]\C#N
product: C[C:2](S)([O:1]C/C(Br)=C\Br)[CH2:3]C#N
bonds: broken O1–H4; formed O1–C2, H4–C3
barrier: 201 ± 4 kJ/mol
reaction energy: -58 ± 4 kJ/mol

reactant: C/[C:3](S)=C\C#[N:4].OC/[C:1](Br)=[CH:2]\Br
product: C[C@@:3]1(S)C=C=[N:4][C@H:2](Br)[C@:1]1(Br)CO
bonds: formed C1–C3, C2–N4
barrier: 218 ± 4 kJ/mol
reaction energy: 109 ± 4 kJ/mol

reactant: C/C(S)=[CH:3]\C#[N:4].OC/[C:1](Br)=[CH:2]\Br
product: CC(S)=[C:3]=C=[N:4][C@H:2](Br)[C@H:1](Br)CO
bonds: broken C3–H5; formed C1–H5, C2–N4
barrier: 222 ± 4 kJ/mol
reaction energy: 60 ± 4 kJ/mol

reactant: Br/C=C(/Br)C[OH:1].C/C(S)=C\[C:2]#[N:3]
product: C/C(S)=C\[C:2]([O:1]C/C(Br)=C\Br)=[NH:3]
bonds: broken O1–H4; formed O1–C2, H4–N3
barrier: 224 ± 4 kJ/mol
reaction energy: -38 ± 4 kJ/mol

---

reactant: O=C=[C:4]=C[NH2:3].S=CC[C:1]1=[CH:2]N1
product: O=[C-][C:4]1=C[NH2+:3][C@:1]2(CC=S)N[C@@H:2]21
bonds: formed C1–N3, C2–C4
barrier: 27 ± 3 kJ/mol
reaction energy: -77 ± 3 kJ/mol

reactant: NC=C=[C:2]=O.S=CCC1=[CH:1]N1
product: NC=C=[C:2]([O-])[CH:1]1[NH+]=C1CC=S
bonds: formed C1–C2
barrier: 82 ± 3 kJ/mol
reaction energy: 10 ± 9 kJ/mol

---

reactant: N[C:1]1=C=[N:2][CH:3]([OH:4])CC1
product: N[CH:1](C#[N:2])CC[CH:3]=[O:4]
bonds: broken N2–C3, O4–H5; formed C1–H5
barrier: 84 ± 2 kJ/mol
reaction energy: -184 ± 2 kJ/mol

reactant: NC1=C=[N:1][CH:2](O)[CH2:3][CH2:4]1
product: NC(C#[N:1])=[CH2:4].O[CH:2]=[CH2:3]
bonds: broken N1–C2, C3–C4
barrier: 94 ± 2 kJ/mol
reaction energy: -63 ± 2 kJ/mol

reactant: OC1CCC([NH2:1])=[C:2]=N1
product: OC1CCC(=[NH:1])[CH:2]=N1
bonds: broken N1–H3; formed C2–H3
barrier: 119 ± 2 kJ/mol
reaction energy: -178 ± 2 kJ/mol

reactant: N[C:1]1=C=N[CH:2](O)[CH2:3][CH2:4]1
product: N[C:1]#C/N=[CH:2]/O.[CH2:3]=[CH2:4]
bonds: broken C1–C4, C2–C3
barrier: 186 ± 2 kJ/mol
reaction energy: 85 ± 2 kJ/mol

reactant: NC1=C=N[CH:1]([OH:2])[CH2:3]C1
product: NC1=C=N[CH:1]=[CH:3]C1.[OH2:2]
bonds: broken C1–O2, C3–H4; formed O2–H4
barrier: 301 ± 2 kJ/mol
reaction energy: 73 ± 2 kJ/mol

---

reactant: C=C=C(C[NH2:1])N=[C:2]=CC
product: C=C=C1C[NH2+:1]/[C:2](=C/C)[N-]1
bonds: formed N1–C2
barrier: 73 ± 3 kJ/mol
reaction energy: 54 ± 3 kJ/mol

reactant: C[CH:4]=C=[N:3][C:2](=C=[CH2:1])CN
product: C[CH:4](C#[N:3])[CH2:1]C#[C:2]CN
bonds: broken C2–N3; formed C1–C4
barrier: 100 ± 3 kJ/mol
reaction energy: -131 ± 3 kJ/mol

reactant: C=[C:1]=C(CN)N=C=[CH:2][CH3:3]
product: C=[C:1](/C(CN)=N\C#[CH:2])[CH3:3]
bonds: broken C2–C3; formed C1–C3
barrier: 347 ± 3 kJ/mol
reaction energy: -23 ± 3 kJ/mol

---

reactant: CCC(C)(C)[N:2]([BH2:1])[CH3:3]
product: CCC(C)(C)[N:2]=[BH:1].[CH4:3]
bonds: broken B1–H4, N2–C3; formed C3–H4
barrier: 335 ± 2 kJ/mol
reaction energy: 38 ± 2 kJ/mol

reactant: B[N:1](C)[C:2](C)(CC)[CH3:3]
product: B[NH:1]C.CC[C:2](C)=[CH2:3]
bonds: broken N1–C2, C3–H4; formed N1–H4
barrier: 358 ± 2 kJ/mol
reaction energy: 71 ± 2 kJ/mol

reactant: CC[C:3](C)(C)[N:2](C)[BH2:1]
product: CC[CH:3](C)C.C[N:2]=[BH:1]
bonds: broken B1–H4, N2–C3; formed C3–H4
barrier: 365 ± 2 kJ/mol
reaction energy: 72 ± 2 kJ/mol

reactant: B[N:1]([CH3:2])[C:3](C)(C)CC
product: B[N:1]=[CH2:2].CC[CH:3](C)C
bonds: broken N1–C3, C2–H4; formed C3–H4
barrier: 378 ± 9 kJ/mol
reaction energy: 105 ± 2 kJ/mol

reactant: B[N:1](C)[C:2](C)(C)[CH2:3][CH3:4]
product: B[N:1](C)[CH2:3][C:2](C)(C)[CH3:4]
bonds: broken N1–C2, C3–C4; formed N1–C3, C2–C4
barrier: 466 ± 2 kJ/mol
reaction energy: -4 ± 2 kJ/mol